Substituent effects on [R]CC(=O)Cl with water (addition), calculated (gas phase, electronic energies; relative to separate molecules; lowest routes found)

R = carboxymethyl: O.O=C(O)CCC(=O)Cl → O=C(O)CCC(O)(O)Cl

barrier, kcal/mol
NC(=O)CC(=O)Cl.O → NC(=O)CC(O)(O)Cl: 34.9 ± 0.6
O.O=C(Cl)CCl → OC(O)(Cl)CCl: 38.8 ± 0.4
O.O=C(Cl)CBr → OC(O)(Cl)CBr: 39.0 ± 0.4
O.O=C(Cl)Cc1ccco1 → OC(O)(Cl)Cc1ccco1: 39.5 ± 0.7
O.O=C(Cl)CC1CC1 → OC(O)(Cl)CC1CC1: 40.3 ± 0.6
CCC(=O)Cl.O → CCC(O)(O)Cl: 40.4 ± 0.4
CC(=O)Cl.O → CC(O)(O)Cl: 40.5 ± 0.4
CC(C)CC(=O)Cl.O → CC(C)CC(O)(O)Cl: 40.9 ± 0.6
O.O=C(Cl)CC(F)(F)F → OC(O)(Cl)CC(F)(F)F: 41.0 ± 0.7
O.O=C(O)CCC(=O)Cl → O=C(O)CCC(O)(O)Cl: 42.5 ± 0.7